Easiest reactions found, calculated (gas phase, electronic energies; products apart; closed-shell steps only; ±0.6 kcal/mol)

Reactions of C=NC1(CC)CCCO1
* C/N=C1/CCCO1.C=C, energy change +19.2 kcal/mol   activation energy 55.9 kcal/mol
* C=CCO/C(CC)=N\C, energy change +15.0 kcal/mol   activation energy 65.2 kcal/mol
* C/C=C1\CCCO1.C=N, energy change +24.7 kcal/mol   activation energy 73.7 kcal/mol
* C=CCC(O)(CC)N=C, energy change +8.8 kcal/mol   activation energy 86.0 kcal/mol